Substituent effects on [R]CO[N+](=O)[O-] with phosphaethene ([3+2] cycloaddition), computed (gas phase, no zero-point energy; relative to separate molecules; lowest routes found; ±0.7 kcal/mol)

R = dimethylphosphino: C=P.CP(C)CO[N+](=O)[O-] → CP(C)CON1OCPO1

| R | barrier (kcal/mol) | reaction energy (kcal/mol) |
|---|---|---|
| hydroxy | 15.6 | -22.9 |
| dimethylphosphino | 15.8 | -22.4 |
| cyclopropyl | 16.2 | -22.9 |
| isopropyl | 16.3 | -22.5 |
| H | 16.4 | -22.5 |